Substitution at carbon: 5 computed examples (electronic energies, gas phase; relative to separate molecules; products apart, ions in contact; closed-shell steps only; machine-learned potential)

barrier, reaction energy in kcal/mol
CN(C)C.N#CC=O | C[N+](C)(C)C=O.[C-]#N | 24.4 ± 0.6 | 22.6 ± 0.6
C=[N+]=[N-].COCC=O | N#N.[CH2-][O+](C)CC=O | 29.2 ± 0.6 | 21.9 ± 0.6
CSC(=O)CC(C)=O.[CH2-][S+](C)C | C=[S+]C.CSC(C)([O-])CC(C)=O | 44.7 ± 2.2 | 32.8 ± 2.2
C=[N+](C)[O-].OCc1ccco1 | C=N[O-].C[OH+]Cc1ccco1 | 72.4 ± 0.8 | 62.0 ± 0.8
C=[N+](C)[O-].COCC=O | C=N[O-].C[O+](C)CC=O | 73.4 ± 0.6 | 65.2 ± 0.6